Calculated reactions, lowest barriers found (electronic energies, gas phase; relative to separate molecules; products apart, ions in contact; closed-shell steps only; machine-learned potential)

reactant: OCNC1(O)CC1
product: C=O.NC1(O)CC1
reaction energy: 20 ± 1 kcal/mol
barrier: 46 ± 1 kcal/mol

reactant: OCNC1(O)CC1
product: CCC(=O)NCO
reaction energy: -37 ± 1 kcal/mol
barrier: 47 ± 1 kcal/mol

reactant: OCNC1(O)CC1
product: NCO.O=C1CC1
reaction energy: 27 ± 1 kcal/mol
barrier: 48 ± 1 kcal/mol

reactant: OCNC1(O)CC1
product: C=NC1(O)CC1.O
reaction energy: 14 ± 1 kcal/mol
barrier: 60 ± 1 kcal/mol

reactant: OCNC1(O)CC1
product: CC/C(O)=N/CO
reaction energy: -23 ± 1 kcal/mol
barrier: 63 ± 2 kcal/mol

reactant: OCNC1(O)CC1
product: O.OCN=C1CC1
reaction energy: 26 ± 1 kcal/mol
barrier: 72 ± 1 kcal/mol

reactant: OCNC1(O)CC1
product: O.OCNC1=CC1
reaction energy: 38 ± 1 kcal/mol
barrier: 76 ± 1 kcal/mol


reactant: Br.CS(=O)(=O)CC(=O)OO
product: CS(=O)(=O)CC(O)(Br)OO
reaction energy: 0 ± 1 kcal/mol
barrier: 26 ± 1 kcal/mol


reactant: O=CC(C[SiH3])C(=O)O
product: O/C=C/C[SiH3].O=C=O
reaction energy: 1 ± 1 kcal/mol
barrier: 26 ± 1 kcal/mol

reactant: O=CC(C[SiH3])C(=O)O
product: O/C=C\C[SiH3].O=C=O
reaction energy: 0 ± 1 kcal/mol
barrier: 30 ± 1 kcal/mol

reactant: O=CC(C[SiH3])C(=O)O
product: O=CC1C[SiH2]OC1=O.[H][H]
reaction energy: -8 ± 1 kcal/mol
barrier: 46 ± 1 kcal/mol

reactant: O=CC(C[SiH3])C(=O)O
product: O=CC(C[SiH3])=C(O)O
reaction energy: 4 ± 1 kcal/mol
barrier: 64 ± 1 kcal/mol

reactant: O=CC(C[SiH3])C(=O)O
product: O=C(O)/C(=C/O)C[SiH3]
reaction energy: -1 ± 1 kcal/mol
barrier: 65 ± 1 kcal/mol


reactant: C=C[C@H]1C[C@]1(CC)CCC
product: C/C=C/C/C(=C/CC)CC
reaction energy: -7 ± 1 kcal/mol
barrier: 63 ± 1 kcal/mol


reactant: CC(=O)OO.c1c[nH]cn1
product: CC(=O)O.N=C/N=C\C=O
reaction energy: -29 ± 1 kcal/mol
barrier: 21 ± 1 kcal/mol

reactant: CC(=O)OO.c1c[nH]cn1
product: CC(=O)OOC1C=NCN1
reaction energy: 10 ± 1 kcal/mol
barrier: 54 ± 1 kcal/mol

reactant: CC(=O)OO.c1c[nH]cn1
product: C=C(OO)OC1CNC=N1
reaction energy: 29 ± 1 kcal/mol
barrier: 55 ± 1 kcal/mol


reactant: CN1[C@@H]2C[C@@H](C2)[C@H]1N
product: CN[C@@H]1C[C@H](C=N)C1
reaction energy: 2 ± 1 kcal/mol
barrier: 50 ± 1 kcal/mol

reactant: CN1[C@@H]2C[C@@H](C2)[C@H]1N
product: C[C@H]1C[C-]2[NH2+][C@H]2N1C
reaction energy: 49 ± 1 kcal/mol
barrier: 77 ± 1 kcal/mol

reactant: CN1[C@@H]2C[C@@H](C2)[C@H]1N
product: CN(C=N)C1CCC1
reaction energy: -4 ± 1 kcal/mol
barrier: 100 ± 1 kcal/mol


reactant: CCCC(C=O)OC(F)(F)F
product: CC/C=C/C=O.OC(F)(F)F
reaction energy: 10 ± 1 kcal/mol
barrier: 62 ± 1 kcal/mol

reactant: CCCC(C=O)OC(F)(F)F
product: CCCC(F)C=O.O=C(F)F
reaction energy: 11 ± 1 kcal/mol
barrier: 68 ± 1 kcal/mol

reactant: CCCC(C=O)OC(F)(F)F
product: CCC/C(=C\O)OC(F)(F)F
reaction energy: 9 ± 1 kcal/mol
barrier: 71 ± 1 kcal/mol

reactant: CCCC(C=O)OC(F)(F)F
product: CCCC=C=O.OC(F)(F)F
reaction energy: 13 ± 1 kcal/mol
barrier: 80 ± 1 kcal/mol

reactant: CCCC(C=O)OC(F)(F)F
product: C=O.CC/C=C/OC(F)(F)F
reaction energy: 31 ± 1 kcal/mol
barrier: 82 ± 1 kcal/mol

reactant: CCCC(C=O)OC(F)(F)F
product: CCC.O=C=COC(F)(F)F
reaction energy: 38 ± 1 kcal/mol
barrier: 87 ± 1 kcal/mol


reactant: C=N[C@]1(Br)C[C@H]2CON1C2
product: BrCNC1=CC2CON1C2
reaction energy: -1 ± 1 kcal/mol
barrier: 69 ± 1 kcal/mol


reactant: C=C/C=[O+]/CCC
product: C=CC/[O+]=C/CC
reaction energy: 6 ± 1 kcal/mol
barrier: 47 ± 1 kcal/mol

reactant: C=C/C=[O+]/CCC
product: C=CC(CC)[O+]=C
reaction energy: 18 ± 1 kcal/mol
barrier: 71 ± 1 kcal/mol

reactant: C=C/C=[O+]/CCC
product: C=O.[CH2+]/C=C/CC
reaction energy: 26 ± 1 kcal/mol
barrier: 72 ± 1 kcal/mol

reactant: C=C/C=[O+]/CCC
product: C=CC1=[O+]CC1C.[H][H]
reaction energy: 31 ± 1 kcal/mol
barrier: 81 ± 1 kcal/mol

reactant: C=C/C=[O+]/CCC
product: C=C[C][OH+]CCC
reaction energy: 73 ± 1 kcal/mol
barrier: 113 ± 1 kcal/mol


reactant: CCC(CC(=S)C(C)=S)OO
product: CC[C@H]1C[C@](S)(C(C)=S)OO1
reaction energy: -7 ± 1 kcal/mol
barrier: 33 ± 1 kcal/mol


reactant: C=N/C(O)=C/Br.N[SiH2]CF
product: C/N=C(/O)[C@H](Br)[Si@H](N)CF
reaction energy: -41 ± 1 kcal/mol
barrier: 20 ± 1 kcal/mol

reactant: C=N/C(O)=C/Br.N[SiH2]CF
product: N[SiH](CF)C/N=C(/O)CBr
reaction energy: -38 ± 1 kcal/mol
barrier: 30 ± 1 kcal/mol

reactant: C=N/C(O)=C/Br.N[SiH2]CF
product: N[SiH](CF)C/N=C(\O)CBr
reaction energy: -38 ± 1 kcal/mol
barrier: 46 ± 1 kcal/mol


reactant: C=C[C@](C)(F)[C@H](C)[C@@H](N)CO
product: C[C@@H]1[C@H](CO)NCC[C@]1(C)F
reaction energy: -19 ± 1 kcal/mol
barrier: 58 ± 1 kcal/mol

reactant: C=C[C@](C)(F)[C@H](C)[C@@H](N)CO
product: C/C=C(/C)F.C=CC(N)CO
reaction energy: 20 ± 1 kcal/mol
barrier: 59 ± 1 kcal/mol

reactant: C=C[C@](C)(F)[C@H](C)[C@@H](N)CO
product: C=C[C@](C)(F)[C@H](C)C(=C)N.O
reaction energy: 7 ± 1 kcal/mol
barrier: 76 ± 1 kcal/mol

reactant: C=C[C@](C)(F)[C@H](C)[C@@H](N)CO
product: C=C[C@](C)(F)[C@H](C)CN.C=O
reaction energy: 20 ± 1 kcal/mol
barrier: 97 ± 1 kcal/mol

reactant: C=C[C@](C)(F)[C@H](C)[C@@H](N)CO
product: C=CC(C)(F)CC.N=CCO
reaction energy: 15 ± 1 kcal/mol
barrier: 106 ± 1 kcal/mol